Computed reactant, transition state and product (gas phase, no zero-point energy; from a machine-learned potential, ±6 kJ/mol)

COCC1(C=O)SS1 → COCC(C=O)=S=S (ring opening)

14
reactant, positions in Å
C -0.79 -2.09 -0.36
O 0.15 -1.05 -0.18
C -0.40 0.21 -0.46
C 0.59 1.24 0.00
C 0.74 1.42 1.49
O -0.02 0.93 2.29
S 0.64 2.83 -0.84
S 2.13 1.38 -0.90
H -0.29 -3.02 -0.13
H -1.15 -2.11 -1.40
H -1.64 -1.96 0.31
H -1.34 0.35 0.09
H -0.59 0.34 -1.53
H 1.59 2.07 1.77

14
transition state, 156 kJ/mol above the reactant
C -1.04 -1.98 -0.29
O 0.05 -1.10 -0.12
C -0.31 0.23 -0.42
C 0.84 1.06 0.07
C 1.08 1.10 1.53
O 0.23 0.82 2.34
S 0.38 2.94 -1.49
S 1.98 1.82 -0.94
H -0.70 -2.97 -0.02
H -1.38 -1.99 -1.33
H -1.88 -1.69 0.35
H -1.22 0.51 0.12
H -0.47 0.37 -1.49
H 2.09 1.43 1.83

14
product, 32 kJ/mol relative to the reactant
C -1.20 -1.69 -0.90
O -0.07 -0.99 -0.43
C -0.44 0.27 0.09
C 0.80 0.99 0.47
C 1.25 1.08 1.87
O 0.62 0.62 2.79
S 1.18 1.61 -2.43
S 1.80 1.72 -0.62
H -0.84 -2.64 -1.28
H -1.70 -1.14 -1.70
H -1.91 -1.87 -0.09
H -1.07 0.16 0.98
H -0.98 0.85 -0.67
H 2.21 1.60 2.03

Changing bonds at start, saddle and product (Å; atoms numbered as listed): C4-S7 1.80, 2.49, 2.99